Calculated start, saddle point and product (gas phase, no zero-point energy; from a machine-learned potential, ±2 kJ/mol)

C=C=C(C)C(N)O → CC#CC.NC=O

Start (Å)
C 2.034 1.525 0.777
C 1.219 0.581 0.377
C 0.370 -0.346 0.014
C 0.777 -1.576 -0.748
C -1.104 -0.196 0.338
N -1.836 -0.096 -0.903
O -1.365 0.851 1.252
H 2.525 1.465 1.741
H 2.254 2.378 0.151
H 0.272 -1.605 -1.711
H 1.853 -1.599 -0.901
H 0.484 -2.470 -0.196
H -1.443 -1.105 0.837
H -1.563 0.747 -1.393
H -2.825 -0.023 -0.703
H -0.691 1.530 1.139

Saddle point (Å), 169 kJ/mol above the start
C 1.537 1.618 0.929
C 1.437 0.378 0.327
C 0.716 -0.565 -0.068
C 0.646 -1.870 -0.747
C -1.040 0.102 0.345
N -1.605 0.212 -0.956
O -0.988 1.165 1.068
H 1.973 1.661 1.921
H 1.779 2.463 0.295
H -0.034 -1.796 -1.596
H 1.624 -2.180 -1.104
H 0.265 -2.634 -0.069
H -1.300 -0.830 0.852
H -1.886 1.167 -1.121
H -2.385 -0.411 -1.091
H 0.225 1.585 1.085

Product (Å), -22 kJ/mol from the start
C 1.611 1.491 0.957
C 1.412 0.207 0.290
C 1.250 -0.854 -0.261
C 1.076 -2.142 -0.928
C -1.888 0.564 0.617
N -2.378 0.536 -0.647
O -1.737 1.574 1.269
H 2.256 1.372 1.826
H 2.079 2.205 0.283
H 0.375 -2.064 -1.757
H 2.024 -2.500 -1.327
H 0.699 -2.893 -0.234
H -1.659 -0.435 1.009
H -2.502 1.409 -1.128
H -2.313 -0.306 -1.186
H 0.657 1.900 1.288

Bond lengths, start to saddle to product (Å; atoms in order): C3–C5 1.52, 1.92, 3.55; O7–H16 0.96, 1.28, 2.42; C1–H16 2.75, 1.32, 1.09